Loss of nitrogen: 5 computed examples (gas phase, electronic energies)

(barrier; kJ/mol)
C#C/N=C1/N=NOOC(=C)S1 | C#C/N=C1/OOC(=C)S1.N#N | 58 ± 3
CC1(N=N)C=C(Cl)NC1 | CC1=CC(Cl)NC1.N#N | 71 ± 3
COCN(C)[N+]#N | C/[NH+]=C\OC.N#N | 75 ± 2
C[BH2-]N([N+]#N)C(=O)COc1ccccc1 | CBNC(=O)COc1ccccc1.N#N | 82 ± 4
F/N=N\C1=N[C@@H]2CC[C@H]12 | FC1=N[C@@H]2CC[C@H]12.N#N | 86 ± 3